Lowest calculated barriers found (gas phase, no zero-point energy; reactants and products apart)

O=C=C1CC1OCCF

| product | reaction energy (kcal/mol) | barrier (kcal/mol) |
|---|---|---|
| O=C=CC[C]OCCF | 24.8 ± 0.6 | 53.0 ± 0.6 |
| O=C=C=CCOCCF | -0.7 ± 0.6 | 54.7 ± 0.6 |
| O=C=C/C=C/OCCF | -19.1 ± 0.6 | 56.2 ± 0.6 |
| O=CC1=CC1.O=CCF | 24.7 ± 0.6 | 62.1 ± 0.6 |
| C=COC1CC1=C=O.F | 8.3 ± 0.6 | 65.9 ± 0.6 |
| O=C=C(CC=O)CCF | -34.4 ± 0.6 | 69.1 ± 0.7 |

C=C(S)SC(N)(F)CO

| product | reaction energy (kcal/mol) | barrier (kcal/mol) |
|---|---|---|
| C=C(S)SC(=N)CO.F | 10.8 ± 0.6 | 30.0 ± 0.6 |
| CC(=S)S.N=C(F)CO | 3.7 ± 0.6 | 35.1 ± 0.6 |
| C=C([S-])[SH+]C(N)(F)CO | 32.4 ± 0.6 | 38.5 ± 0.6 |
| C=C=S.NC(F)(S)CO | 19.6 ± 0.6 | 44.4 ± 0.6 |
| CC(=S)S.N/C(F)=C\O | 13.2 ± 0.6 | 44.6 ± 0.6 |
| C=C(S)S.N=C(F)CO | 13.7 ± 0.6 | 47.8 ± 0.6 |

CCSC(=N)O.OC(F)C1=NC1

| product | reaction energy (kcal/mol) | barrier (kcal/mol) |
|---|---|---|
| CCSC(N)(O)N1C/C1=C(/O)F | -2.1 ± 0.8 | 33.2 ± 0.9 |

C=CC1CON1.C=CCCCS

| product | reaction energy (kcal/mol) | barrier (kcal/mol) |
|---|---|---|
| SCC/C=C\CCCC1CON1 | -25.2 ± 0.8 | 32.6 ± 0.8 |

C#C/N=C(\O)C(=C)C#C

| product | reaction energy (kcal/mol) | barrier (kcal/mol) |
|---|---|---|
| C#CC(=C)C(=O)N=C=C | -11.8 ± 0.6 | 24.9 ± 0.7 |
| C#CN=C=O.C=C=C=C | 21.5 ± 0.6 | 58.5 ± 0.6 |
| C#CN1C=C2CC2=C1O | 39.4 ± 0.6 | 64.1 ± 0.7 |
| C#CN1C=C=C2CC21O | 70.7 ± 0.7 | 74.6 ± 0.6 |

C[SiH]1CCC1.O=NC(O)=C=S

| product | reaction energy (kcal/mol) | barrier (kcal/mol) |
|---|---|---|
| C[Si]1(S/C=C(/O)N=O)CCC1 | -54.5 ± 0.8 | 6.8 ± 0.8 |
| C[SiH]1CCC/C(=C(\O)N=O)S1 | -69.9 ± 0.8 | 18.2 ± 0.8 |
| C[Si@H]1CC[C@@H]1[C@@H]1S[N+]([O-])=C1O | -26.2 ± 0.8 | 32.8 ± 2.1 |